Calculated barriers for different R in [R]CC(=O)OC(C)=O with hydrogen cyanide (addition) (gas phase, electronic energies; relative to separate molecules; lowest routes found; from a machine-learned potential, ±0.8 kcal/mol)

R = trifluoromethyl: C#N.CC(=O)OC(=O)CC(F)(F)F → C=C(OC=N)OC(=O)CC(F)(F)F

barrier, kcal/mol
C#N.CC(=O)OC(=O)CCO → C=C(OC=N)OC(=O)CCO: 47
C#N.CC(=O)OC(=O)CC1CCC1 → C=C(OC=N)OC(=O)CC1CCC1: 44
C#N.COCCC(=O)OC(C)=O → C=C(OC=N)OC(=O)CCOC: 44
C#N.CC(=O)OC(=O)CS → C=C(OC=N)OC(=O)CS: 43
C#N.CC(=O)OC(=O)CC(F)(F)F → C=C(OC=N)OC(=O)CC(F)(F)F: 44
C#N.CC(=O)OC(C)=O → C=C(OC=N)OC(C)=O: 44
C#N.C=CCC(=O)OC(C)=O → C=CCC(=O)OC(=C)OC=N: 42
C#N.CC(=O)OC(=O)CP(C)C → C=C(OC=N)OC(=O)CP(C)C: 45
C#N.CC(=O)CC(=O)OC(C)=O → C=C(OC=N)OC(=O)CC(C)=O: 46
C#N.CC(=O)OC(=O)CS(C)(=O)=O → C=C(OC=N)OC(=O)CS(C)(=O)=O: 48